[1,3] shift of a group, calculated barrier (electronic energies, gas phase; closed-shell steps only)

barrier in kcal/mol
FCC1C=CON=C1 → O=C[C@@H]1N=C[C@@H]1CF: 32.7 ± 2.1
O=COC(F)=C=S → O=CC(=S)C(=O)F: 41.1 ± 2.1
C=NC1(N(C)C)NNC1(C)C → CN(C)C1=NCC(C)(C)NN1: 47.6 ± 2.2
CO/C(F)=C\F → CC(F)C(=O)F: 50.8 ± 2.0
CNC/N=C(\C)O → C=NC(C)(O)NC: 56.7 ± 0.5
CC(C)(O)C#CCO → CC(C)=C=C(O)CO: 63.4 ± 0.3
C#CC(C)(S)CNC → CNCC=C=C(C)S: 63.5 ± 0.6
O=C1NBC=C(F)C1=O → O=C=[NH+][BH-]1C=C(F)C1=O: 69.6 ± 0.6
CC1=CC[C@@H](C)[C@@H]1Br → C/C(=C/Br)[C@@H]1C[C@H]1C: 84.6 ± 2.1